Calculated reaction path (gas phase, electronic energies; machine-learned potential, ±3 kJ/mol)

SC1=C2N[C@@H]2CN[C@@H]1CCl → S=C1[C@@H](CCl)NC[C@H]2N[C@@H]12 ([1,3] hydrogen shift)

19
reactant, positions in Å
S -2.27 -1.19 1.03
C -0.61 -0.77 0.58
C 0.31 -0.30 1.42
N 0.63 0.62 2.42
C 1.47 0.50 1.16
C 1.22 1.18 -0.17
N 0.94 0.13 -1.17
C -0.19 -0.78 -0.88
C -1.36 -0.44 -1.80
Cl -1.99 1.20 -1.53
H -1.99 -1.44 2.31
H -0.02 1.40 2.41
H 2.46 0.14 1.38
H 2.07 1.75 -0.53
H 0.36 1.84 -0.10
H 1.78 -0.43 -1.29
H 0.12 -1.79 -1.18
H -1.02 -0.48 -2.83
H -2.19 -1.13 -1.66

19
transition state, 188 kJ/mol above the reactant
S -2.00 -1.68 1.16
C -0.65 -0.90 0.49
C 0.20 -0.49 1.53
N 0.24 0.84 2.19
C 1.32 0.44 1.27
C 1.32 0.96 -0.16
N 0.97 -0.05 -1.17
C -0.29 -0.76 -0.96
C -1.45 -0.12 -1.72
Cl -1.94 1.47 -1.07
H -0.84 -1.36 2.26
H -0.41 1.45 1.70
H 2.27 0.29 1.76
H 2.30 1.35 -0.42
H 0.60 1.78 -0.25
H 1.72 -0.73 -1.21
H -0.18 -1.75 -1.40
H -1.15 0.04 -2.75
H -2.33 -0.76 -1.68

19
product, -106 kJ/mol relative to the reactant
S -1.89 -2.16 0.88
C -0.72 -1.09 0.53
C 0.14 -0.53 1.60
N 0.02 0.90 1.94
C 1.21 0.45 1.24
C 1.40 0.81 -0.22
N 0.90 -0.18 -1.18
C -0.43 -0.70 -0.92
C -1.54 0.13 -1.55
Cl -1.85 1.71 -0.77
H 0.26 -1.17 2.46
H -0.61 1.35 1.29
H 2.10 0.45 1.86
H 2.46 0.94 -0.43
H 0.92 1.77 -0.43
H 1.54 -0.96 -1.17
H -0.50 -1.64 -1.47
H -1.27 0.35 -2.58
H -2.47 -0.42 -1.50

Changing bonds at start, saddle and product (Å; atoms numbered as listed): S1–H11 1.34, 1.63, 2.84; C3–H11 2.72, 1.54, 1.08